Addition, calculated (electronic energies, gas phase; relative to separate molecules; closed-shell steps only; from a machine-learned potential, ±3 kJ/mol)

reaction energy, barrier in kJ/mol
CC1=COSC1.N=C1CC1=S>>C=C1CSO[C@@H]1S[C@@H]1CC1=N  -116  67
C#CCC=O.SN1CCCN1>>C#CCC(O)SN1CCCN1  -78  142
C=C1CP1C.CC1C(=O)N1C>>C[C@@H]1N(C)[C@@]1(O)CC1=CP1C  -62  158
C=CC#CCF.O/C=C/C1NO1>>O/C=C/C1ON1CCC#CCF  -86  205
CC1(OP)CS1.O=CC1=C(Cl)C1>>C[C@@]1(OP)S[C@H]1[C@@]1(Cl)C/C1=C/O  -127  229
CCC(=N)N.O=c1[nH][nH]c(=S)o1>>CCC(=N)NSC1NNC(=O)O1  14  246